Partners for N#CCc1cccs1: lowest computed barriers found (gas phase, no zero-point energy; reactants and products apart; closed-shell steps only; from a machine-learned potential, ±0.8 kcal/mol)

| partner | products | barrier (kcal/mol) | reaction energy (kcal/mol) |
|---|---|---|---|
| borane | N#CCC12[BH2-][S+]1CC=C2 | 32.3 | -26.2 |
| 1,3-butadiene | C1=CCC(Cc2cccs2)=NC1 | 29.8 | -24.1 |
| 1-methoxybutadiene | CO[C@H]1C=CC[C@@H]2SC(CC#N)=C[C@H]12 | 31.5 | -19.3 |
| acetic acid | CC(=O)OC(=N)Cc1cccs1 | 21.8 | -2.2 |
| dimethylamine | CN(C)C(=N)Cc1cccs1 | 45.9 | -14.9 |
| performic acid | N#CCC1=CC=CS1=O.O=CO | 20.5 | -25.0 |
| dimethylborane | CBN=C(C)Cc1cccs1 | 24.3 | -32.8 |
| formic acid | N=C(Cc1cccs1)OC=O | 22.3 | -1.6 |
| trimethylphosphine | CP(C)CC(=N)Cc1cccs1 | 88.9 | -8.9 |